Isomers, calculated energies in kcal/mol (gas phase, no zero-point energy; best shapes found; machine-learned potential, ±0.4 kcal/mol)

| isomer | energy |
|---|---|
| PC1CC=CS1 | 0.0 |
| P/C=C/C=C/S | 14.5 |
| S=CCC1CP1 | 14.6 |
| P=CCCC=S | 18.4 |
| P/C=C/CC=S | 19.2 |
| P=C[C@@H]1C[C@H]1S | 23.0 |
| P[C@@H]1S[C@@H]2C[C@H]12 | 27.3 |